Calculated barriers (gas phase, no zero-point energy; closed-shell steps only)

reaction, barrier (kcal/mol)
C=C(CC)[C@]1(CF)C[C@H]1O>>CC/C(C)=C(/C=C/O)CF  57 ± 1
C=C(CC)[C@]1(CF)C[C@H]1O>>CCC1=C(CF)C(O)CC1  58 ± 2
C=C(CC)[C@]1(CF)C[C@H]1O>>C=C(CC)C(C)(C=O)CF  72 ± 1
C=C(CC)[C@]1(CF)C[C@H]1O>>C=C(CC)C(CF)CC=O  73 ± 1
C/C=C(\C)C(P)OC>>C=O.CC/C(C)=C/P  47 ± 1
C/C=C(\C)C(P)OC>>C/C=C(\C)C=P.CO  49 ± 1
C=C(CCC)C(O)S>>C=C(C=S)CCC.O  42 ± 1
C=C(CCC)C(O)S>>C=C(C=O)CCC.S  43 ± 1
C=C(CCC)C(O)S>>CCC[C@]1(C)S[C@@H]1O  51 ± 1
C=C(CCC)C(O)S>>CCC/C(=C\O)CS  61 ± 2
C=C(CCC)C(O)S>>C=CCCC.OC=S  73 ± 1
C[C@]1(O)CN=C[C@H]1O>>CC(=O)CN/C=C/O  66 ± 1
C[C@]1(O)CN=C[C@H]1O>>CC1=CN=CC1O.O  69 ± 1
C[C@]1(O)CN=C[C@H]1O>>CC1(O)C=CN=C1.O  71 ± 1
C[C@]1(O)CN=C[C@H]1O>>C/N=C\C(O)C(C)=O  83 ± 1